Calculated reaction energies (electronic energies, gas phase; reactants and products apart; closed-shell steps only)

# OCC(O)(CCl)C(O)=S
- O=C(S)C(O)(CO)CCl: ΔE -2 ± 1 kcal/mol
- O[C@]1(CCl)CO[C@]1(O)S: ΔE 18 ± 1 kcal/mol
- OC[C@]1(CCl)O[C@]1(O)S: ΔE 26 ± 1 kcal/mol
- O.OCC1(CCl)OC1=S: ΔE 39 ± 1 kcal/mol
- O.OC1(CCl)COC1=S: ΔE 24 ± 1 kcal/mol
- O.OC/C(=C/Cl)C(O)=S: ΔE 19 ± 1 kcal/mol

* * *

# CC(=O)C[SiH2]O
- C=C(C)O[SiH2]O: ΔE -10 ± 1 kcal/mol
- C/C(O)=C/[SiH2]O: ΔE 11 ± 1 kcal/mol
- C=C(O)C[SiH2]O: ΔE 13 ± 1 kcal/mol

* * *

# CSC(C)(C)C(C)CN
- C=C(C)C(C)(C)SC.N: ΔE 10 ± 1 kcal/mol
- C=N.CCC(C)(C)SC: ΔE 20 ± 1 kcal/mol

* * *

# C=CSCCF.S=NCCS
- FCCSCCS/N=C/CS: ΔE -42 ± 2 kcal/mol
- FCCN(CCS)SCC=S: ΔE -31 ± 2 kcal/mol
- FCCSCCSCCN=S: ΔE -20 ± 2 kcal/mol